Easiest reactions found, calculated (electronic energies, gas phase; relative to separate molecules; closed-shell steps only; from a machine-learned potential)

{
 "reactant": "C=C(NC)SC.CCB(O)CC",
 "reactions_kcal_mol": [
  {
   "product": "CCB(CC)OCC(NC)SC",
   "barrier": 68,
   "reaction_energy": -6,
   "error": 1,
   "type": "addition"
  }
 ]
}
{
 "reactant": "CC/C=C/Br.O=C1C/C1=C/F",
 "reactions_kcal_mol": [
  {
   "product": "C/C=C/[C@H](Br)[C@H](F)[C@@H]1CC1=O",
   "barrier": 33,
   "reaction_energy": -38,
   "error": 2,
   "type": "addition"
  },
  {
   "product": "CCCC(Br)OC1=CC/1=C/F",
   "barrier": 47,
   "reaction_energy": -2,
   "error": 1,
   "type": "addition"
  },
  {
   "product": "C[C@H](/C=C/Br)[C@H](F)C1=C(O)C1",
   "barrier": 62,
   "reaction_energy": -16,
   "error": 1,
   "type": "addition"
  },
  {
   "product": "CC/C=C(/Br)OC1=C(CF)C1",
   "barrier": 69,
   "reaction_energy": -3,
   "error": 1,
   "type": "addition"
  }
 ]
}